Calculated relative energies of isomers, kJ/mol (electronic energies, gas phase; best shapes found; ±3 kJ/mol)

isomer,energy
C=C(C)C(=O)C(=C)/C=C\C,0
C=C(C)C1=C(/C=C\C)CO1,78
C=C/C=C1/COC1C(=C)C,103
C=CC=C=C(OC)C(=C)C,130

---

isomer,energy
COC1CCCSCC1=N,0
CO[C@H]1C[C@H](C)N=C1CS,2
CO[C@H]1C[C@@H](C)N/C1=C\S,11
C=CCC(OC)C(=N)CS,73
C=CC/C(OC)=C(\N)CS,84

---

isomer,energy
NBC1=NCC[SiH2]1,0
N/[BH-]=C1\[NH+]=CC[SiH2]1,70
NBN1[C][SiH2]CC1,91
[C-]#[N+]CC[SiH2]BN,103
N=[BH-]C#[N+]CC[SiH3],217

---

isomer,energy
CC(=P)CCNC1=NCNC1,0
CC(=P)CC/N=C1/CNCN1,16
CC1(P)CCN1C1=NCNC1,34
C=C(P)CC/N=C1\CNCN1,35
C=NCC(=N)N1CCC1(C)P,89